Calculated reactions (electronic energies, gas phase; relative to separate molecules)

product, barrier (kcal/mol)

Reactions of CC1(Br)C=CO1.NC(=O)CCl
C[C@@]1(Br)C[C@H](O/C(N)=C/Cl)O1	35.2 ± 0.8  (addition)
C[C@@]1(Br)OC[C@@H]1OC(=N)CCl	45.2 ± 0.8  (addition)

---

Reactions of C=CO.OCC[SiH2]Cl
OCC[SiH](Cl)CCO	42.4 ± 0.6  (addition)
CC(O)OCC[SiH2]Cl	46.4 ± 0.6  (addition)
C=CO[SiH2]Cl.CCO	47.4 ± 0.6
C=C.OCC[SiH](O)Cl	56.2 ± 0.6
OCCC(CO)[SiH2]Cl	92.4 ± 0.8  (addition)

---

Reactions of C=COC.N#CC[SiH2]Cl
COC(C)N=C=C[SiH2]Cl	32.2 ± 0.6  (addition)
COC(Cl)C[SiH2]CC#N	33.9 ± 0.6
COCC[SiH](Cl)CC#N	40.0 ± 0.6  (addition)
COCCN=C=C[SiH2]Cl	48.7 ± 0.7  (addition)
C.C=CO[SiH](Cl)CC#N	63.1 ± 0.7
C/N=C(\CC=O)C[SiH2]Cl	76.1 ± 2.1

---

Reactions of BO.Cc1ccc([SiH2]Cl)cc1
CC1=CCC([SiH2]Cl)=CC1BO	41.9 ± 0.8  (addition)
C[C@H]1C=C[C@@](BO)([SiH2]Cl)C=C1	43.7 ± 0.8  (addition)
CC1=CC(BO)C([SiH2]Cl)=CC1	45.6 ± 0.8  (addition)

---

Reactions of Cl.FC(F)[SiH2]Cl
FC(F)[SiH](Cl)Cl.[H][H]	33.9 ± 0.5
Cl[SiH2]Cl.FCF	47.8 ± 0.4
F.FC(Cl)[SiH2]Cl	47.9 ± 0.4

---

Reactions of BO.[SiH3][SiH2]Cl
[SiH3][SiH2][OH+][BH2-]Cl	17.8 ± 0.4
BO[SiH2][SiH3].Cl	21.7 ± 0.3
OBCl.[SiH3][SiH3]	27.9 ± 0.4
BO[SiH]([SiH3])Cl.[H][H]	39.4 ± 0.3

---

Reactions of C=CC(=C)OC.C[Si](C)(C)[SiH2]Cl
C/C=C(\C[SiH](Cl)[Si](C)(C)C)OC	28.8 ± 0.8  (addition)
C=C(CC[SiH](Cl)[Si](C)(C)C)OC	36.3 ± 0.8  (addition)
C/C=C(/C[SiH](Cl)[Si](C)(C)C)OC	46.7 ± 0.8  (addition)
CO/C(C)=C\C[SiH](Cl)[Si](C)(C)C	47.1 ± 2.2  (addition)
C=CC(=C)[SiH](Cl)[Si](C)(C)C.CO	77.9 ± 0.8
C=C(OC)C(C)C[Si](C)(C)[SiH2]Cl	92.0 ± 0.9  (addition)

---

Reactions of CO.FC(F)[SiH2]Cl
CO[SiH2]C(F)F.Cl	10.5 ± 0.5
CO[SiH2]C(F)Cl.F	24.7 ± 0.5
CO[SiH](Cl)C(F)F.[H][H]	25.9 ± 0.5
CO[SiH2]Cl.FCF	39.5 ± 0.5
C.O[SiH](Cl)C(F)F	59.4 ± 0.5
CO[SiH](Cl)CF.F	71.0 ± 0.5